Easiest reactions found, calculated (gas phase, no zero-point energy; reactants and products apart; closed-shell steps only; machine-learned potential)

Reactant: C=CC(CO)N/C=C/C1CCC1
Product: N=CC(C/C=C/CO)C1CCC1
Barrier: 48.1 ± 0.9 kcal/mol
Reaction energy: -5.5 ± 0.8 kcal/mol

Reactant: C=CC(CO)N/C=C/C1CCC1
Product: C=C/C=C\O.N=CCC1CCC1
Barrier: 56.2 ± 0.8 kcal/mol
Reaction energy: 10.7 ± 0.8 kcal/mol

Reactant: CC1[SiH2]C=CC1(N)N
Product: C[C@@H]1[SiH]=C[CH-][C@@]1(N)[NH3+]
Barrier: 53.6 ± 0.6 kcal/mol
Reaction energy: 48.0 ± 0.6 kcal/mol

Reactant: CC1[SiH2]C=CC1(N)N
Product: CC1[SiH2]C=CC1=N.N
Barrier: 57.0 ± 0.6 kcal/mol
Reaction energy: 7.3 ± 0.6 kcal/mol

Reactant: CC1[SiH2]C=CC1(N)N
Product: C=C[SiH2]C(C)C(=N)N
Barrier: 72.0 ± 0.6 kcal/mol
Reaction energy: 1.2 ± 0.6 kcal/mol

Reactant: CC1[SiH2]C=CC1(N)N
Product: CC[SiH2]/C=C\C(=N)N
Barrier: 72.1 ± 0.6 kcal/mol
Reaction energy: 0.3 ± 0.6 kcal/mol

Reactant: CC1[SiH2]C=CC1(N)N
Product: C[C@@H]1[SiH2]C[C@H]2N[C@@]12N
Barrier: 73.9 ± 0.6 kcal/mol
Reaction energy: 9.7 ± 0.6 kcal/mol

Reactant: [BH3-]O/C(OCSC)=[O+]\C
Product: BOC(OC)OCSC
Barrier: 15.9 ± 0.6 kcal/mol
Reaction energy: -18.5 ± 0.6 kcal/mol

Reactant: [BH3-]O/C(OCSC)=[O+]\C
Product: BOC(=O)OC.CSC
Barrier: 30.5 ± 0.7 kcal/mol
Reaction energy: -32.7 ± 0.6 kcal/mol

Reactant: [BH3-]O/C(OCSC)=[O+]\C
Product: BOC(=O)OCSC.C
Barrier: 51.3 ± 0.7 kcal/mol
Reaction energy: -36.7 ± 0.6 kcal/mol

Reactant: [BH3-]O/C(OCSC)=[O+]\C
Product: C=O.[BH3-]O/C(OC)=[S+]\C
Barrier: 54.3 ± 0.7 kcal/mol
Reaction energy: 22.2 ± 0.6 kcal/mol

Reactant: [BH3-]O/C(OCSC)=[O+]\C
Product: CSC=O.[BH3-]O/C=[O+]/C
Barrier: 73.0 ± 0.7 kcal/mol
Reaction energy: 17.4 ± 0.6 kcal/mol

Reactant: CC(Br)C(O)O.NC1=NCC1=S
Product: CC(Br)C(O)O.N=C=NCC=S
Barrier: 51.9 ± 0.8 kcal/mol
Reaction energy: 1.3 ± 0.8 kcal/mol

Reactant: C=NC(CC)(CC)N=C
Product: C#N.CCC(CC)=NC
Barrier: 40.5 ± 0.6 kcal/mol
Reaction energy: -0.4 ± 0.6 kcal/mol

Reactant: C=CC(N/C=C/SC)B(O)O
Product: CSC(C=N)C/C=C\B(O)O
Barrier: 43.0 ± 0.8 kcal/mol
Reaction energy: -6.3 ± 0.8 kcal/mol

Reactant: C=CC(N/C=C/SC)B(O)O
Product: CSC(C=N)C/C=C/B(O)O
Barrier: 43.2 ± 0.8 kcal/mol
Reaction energy: -6.5 ± 0.8 kcal/mol

Reactant: C=CC(N/C=C/SC)B(O)O
Product: C=C[C@@H]1N[C@@H](CSC)OB1O
Barrier: 43.8 ± 0.8 kcal/mol
Reaction energy: -2.1 ± 0.8 kcal/mol

Reactant: C=CC(N/C=C/SC)B(O)O
Product: CS[C@@H]1C=N[C@@H](B(O)O)[C@@H]1C
Barrier: 77.3 ± 0.8 kcal/mol
Reaction energy: -23.4 ± 0.8 kcal/mol

Reactant: C=CC(N/C=C/SC)B(O)O
Product: CS/C=C/NC1CCOB1O
Barrier: 84.7 ± 0.8 kcal/mol
Reaction energy: -1.7 ± 0.8 kcal/mol

Reactant: C=C=C(CS)[SiH2]C
Product: C=S.CC#C[SiH2]C
Barrier: 36.4 ± 0.5 kcal/mol
Reaction energy: 19.7 ± 0.5 kcal/mol

Reactant: C=C=C(CS)[SiH2]C
Product: C#CC(=C)[SiH2]C.S
Barrier: 61.2 ± 0.5 kcal/mol
Reaction energy: 22.4 ± 0.5 kcal/mol

Reactant: C=C=C(CS)[SiH2]C
Product: C[SiH2]C1=CCSC1
Barrier: 73.1 ± 0.5 kcal/mol
Reaction energy: -28.6 ± 0.5 kcal/mol

Reactant: B[C@@]1(SC)C[C@@H]1C
Product: B[C@H]1[C@H](C)[C@@H]1SC
Barrier: 45.6 ± 0.5 kcal/mol
Reaction energy: -0.5 ± 0.5 kcal/mol

Reactant: B[C@@]1(SC)C[C@@H]1C
Product: C=C(C)C1[BH2-][S+]1C
Barrier: 52.7 ± 0.5 kcal/mol
Reaction energy: -12.8 ± 0.5 kcal/mol

Reactant: B[C@@]1(SC)C[C@@H]1C
Product: C=CC.[BH2-]=C=[S+]C
Barrier: 64.5 ± 2.1 kcal/mol
Reaction energy: 38.7 ± 0.5 kcal/mol

Reactant: C=CC(N/C=C/CCl)c1ccc(C(F)(F)F)cc1
Product: N=CC(CCl)C/C=C/c1ccc(C(F)(F)F)cc1
Barrier: 37.7 ± 1.3 kcal/mol
Reaction energy: -9.0 ± 1.3 kcal/mol

Reactant: C=CC(N/C=C/CCl)c1ccc(C(F)(F)F)cc1
Product: C=C[C@@H]1N=C[C@@H](CCl)[C@]12C=CC(C(F)(F)F)=CC2
Barrier: 79.3 ± 2.4 kcal/mol
Reaction energy: 13.9 ± 1.3 kcal/mol

Reactant: CON1C(C)=C(C)OCC1Cl
Product: C=O.CC1=N[C@@H](Cl)CO[C@H]1C
Barrier: 27.8 ± 0.8 kcal/mol
Reaction energy: -21.3 ± 0.8 kcal/mol

Reactant: CON1C(C)=C(C)OCC1Cl
Product: C=O.CC1=N[C@@H](Cl)CO[C@@H]1C
Barrier: 29.2 ± 0.8 kcal/mol
Reaction energy: -22.3 ± 0.8 kcal/mol

Reactant: CON1C(C)=C(C)OCC1Cl
Product: C=CCl.CO/N=C(\C)C(C)=O
Barrier: 52.9 ± 0.8 kcal/mol
Reaction energy: 8.1 ± 0.8 kcal/mol

Reactant: CON1C(C)=C(C)OCC1Cl
Product: C=C=C(C)N(OC)C(Cl)CO
Barrier: 84.3 ± 0.8 kcal/mol
Reaction energy: 29.5 ± 0.8 kcal/mol

Reactant: C/C=C\N=C=C(O)CC
Product: C=C/C=N\C=C(/O)CC
Barrier: 27.4 ± 0.6 kcal/mol
Reaction energy: -22.0 ± 0.7 kcal/mol

Reactant: C/C=C\N=C=C(O)CC
Product: C/C=C\N=C\C(=O)CC
Barrier: 41.6 ± 0.6 kcal/mol
Reaction energy: -28.1 ± 0.6 kcal/mol

Reactant: C/C=C\N=C=C(O)CC
Product: C=CC.CCC(=O)C#N
Barrier: 62.8 ± 0.7 kcal/mol
Reaction energy: -15.6 ± 0.6 kcal/mol

Reactant: C=CC(N/C=C/C(=C)C)SC
Product: C=[C-]C([NH2+]/C=C/C(=C)C)SC
Barrier: 74.9 ± 0.8 kcal/mol
Reaction energy: 71.5 ± 0.8 kcal/mol